Easiest reactions found, calculated (gas phase, electronic energies; products apart; closed-shell steps only)

product, barrier, reaction energy (kcal/mol)

# OC(/C=C/c1ccc(Cl)cc1)c1ccccc1
C=Cc1ccc(Cl)cc1.O=Cc1ccccc1	83.7 ± 1.2	+12.2 ± 1.2

---

# CS/C=C/C(O)c1ccc(C)cc1
CS/C=C/C(O)=C1/C=CC(C)=CC1	87.8 ± 0.9	+20.8 ± 0.9

---

# C=CC/C=C/C(O)CC#N
C=C=NC(/C=C/O)CC=C	51.4 ± 0.7	+28.9 ± 0.7
C=C=N.C=CC/C=C/C=O	57.5 ± 0.7	+37.6 ± 0.7
C=CC/C=C/C=C/C#N.O	65.7 ± 0.7	+8.1 ± 0.7
C=CC/C=C/C1CC(=N)O1	82.2 ± 0.7	+14.5 ± 0.7
C=CCC=C=CCC#N.O	84.4 ± 0.7	+26.1 ± 0.7
C=CCC=C.N#CCC=O	89.4 ± 0.7	+19.8 ± 0.7
C=CC/C=C/C(O)C=C=N	96.0 ± 0.7	+27.8 ± 0.7
C=C[C@H]1C[C@H]1[C@H](O)CC#N	113.8 ± 2.5	+5.2 ± 0.7